Retro-[4+2] cycloaddition, calculated barrier and reaction energy (gas phase, no zero-point energy; products apart; closed-shell steps only; from a machine-learned potential, ±0.7 kcal/mol)

(barrier, reaction energy; kcal/mol)
FC1=C(Cl)OSCS1 | C=S.O=C(Cl)C(F)=S | 17.8 | 3.2
S=C1ON=C2NC=CC2O1 | O=C=S.O=Nc1ccc[nH]1 | 22.2 | -20.6
C[C@H](Cl)[C@@H]1N=N[C@@H](O)CN1O | C=NO.CC(Cl)/C=N/N=C\O | 49.0 | 5.6
C[C@H]1CC(C#N)=N[C@H](C)O1 | C=C(C#N)/N=C/C.CC=O | 50.0 | 26.6
C/N=C1\OC(S)CC=C1C | C=CC(C)=C=NC.O=CS | 60.2 | 40.2
N/N=C1/C=C(Cl)CNC1 | C=C(Cl)C=C=NN.C=N | 70.8 | 52.8